Isomers by computed energy, kJ/mol (gas phase, electronic energies; best shapes found; ±2 kJ/mol)

| isomer | energy |
|---|---|
| CC(C)CC(N)=P | 0 |
| CC(C)CC(=N)P | 18 |
| CC(C)/C=C(\N)P | 20 |
| CC(C)/C=C(\[NH3+])[PH-] | 203 |